Easiest reactions found, calculated (electronic energies, gas phase; relative to separate molecules; products in contact; from a machine-learned potential, ±0.8 kcal/mol)

product, reaction energy, barrier (kcal/mol)

# ClCN1C=C1.OC1(F)NC1=S
ClC[NH+]1C=C1.N=C([S-])C(=O)F	-35.8	-5.4